Calculated start, saddle point and product (gas phase, no zero-point energy; ±3 kJ/mol)

C[C@]1([C@H]2CCO2)[BH2-][NH+]=N1 → C=C.CC1(C=O)[BH2-][NH+]=N1 (retro-[2+2] cycloaddition)

Reactant (Å):
B 1.58 -1.36 0.05
C 0.76 0.04 -0.26
C 1.09 1.32 0.47
N 1.44 0.06 -1.61
N 2.05 -1.02 -1.44
C -0.72 -0.16 -0.49
C -1.58 -0.32 0.77
C -2.33 0.91 0.25
O -1.45 1.02 -0.89
H 2.51 -1.29 0.81
H 0.96 -2.39 0.09
H 0.72 1.27 1.50
H 2.17 1.46 0.53
H 0.64 2.19 -0.02
H 2.63 -1.34 -2.22
H -0.87 -0.96 -1.22
H -1.05 -0.17 1.71
H -2.15 -1.24 0.83
H -3.36 0.73 -0.07
H -2.29 1.80 0.87

Transition state (Å), 271 kJ/mol above it:
B 1.38 -1.33 0.01
C 0.82 0.20 -0.29
C 1.35 1.42 0.43
N 1.45 0.08 -1.66
N 1.84 -1.09 -1.51
C -0.69 0.30 -0.53
C -1.57 -0.34 1.03
C -2.58 0.42 0.42
O -1.23 1.47 -0.74
H 2.35 -1.39 0.72
H 0.61 -2.24 0.10
H 0.95 1.44 1.44
H 2.44 1.37 0.50
H 1.05 2.33 -0.09
H 2.32 -1.52 -2.30
H -1.03 -0.56 -1.13
H -1.09 0.05 1.91
H -1.56 -1.42 0.91
H -3.21 -0.02 -0.34
H -2.87 1.39 0.79

Product (Å), at 16 kJ/mol:
B 0.74 -1.16 -0.59
C 0.65 0.48 -0.91
C 1.08 1.58 0.03
N 1.64 0.23 -2.00
N 1.63 -1.02 -1.91
C -0.68 0.71 -1.56
C -1.00 -0.75 2.38
C -1.95 -0.08 1.73
O -1.52 1.46 -1.12
H 1.47 -1.40 0.34
H -0.21 -1.89 -0.71
H 0.31 1.68 0.80
H 2.02 1.32 0.51
H 1.18 2.53 -0.49
H 2.17 -1.55 -2.59
H -0.88 0.08 -2.45
H -0.39 -0.28 3.13
H -0.81 -1.80 2.17
H -2.56 -0.55 0.98
H -2.14 0.97 1.92

Bond lengths, start to saddle to product (Å; atoms in order): C6–C7 1.54, 1.91, 4.22; C8–O9 1.44, 2.07, 3.27


CN(O)/C(=C\N)C(O)F → C/N=C(\C=N)C(O)F.O (loss of water)

Reactant (Å):
C 0.15 0.70 -1.87
N 0.71 -0.22 -0.88
O 0.41 -1.55 -1.36
C 0.13 -0.03 0.42
C -1.05 -0.52 0.83
N -1.95 -1.23 0.07
C 1.01 0.77 1.31
O 0.46 0.88 2.58
F 1.15 2.07 0.79
H 0.64 0.53 -2.82
H 0.35 1.71 -1.53
H -0.93 0.56 -1.99
H 1.26 -1.99 -1.30
H -1.35 -0.32 1.85
H -1.55 -1.71 -0.72
H -2.60 -1.79 0.59
H 2.02 0.38 1.33
H 1.06 1.39 3.11

Transition state (Å), 113 kJ/mol above it:
C -0.14 0.55 -2.03
N 0.66 0.17 -0.87
O 0.34 -1.77 -1.34
C 0.17 0.35 0.35
C -1.11 -0.10 0.75
N -1.67 -1.04 0.04
C 1.16 0.77 1.39
O 0.76 0.33 2.64
F 1.24 2.16 1.44
H 0.24 0.03 -2.89
H 0.02 1.62 -2.15
H -1.21 0.37 -1.93
H 1.01 -2.18 -0.79
H -1.56 0.23 1.68
H -0.96 -1.52 -0.65
H -2.54 -1.44 0.35
H 2.15 0.43 1.11
H 1.39 0.66 3.29

Product (Å), at -115 kJ/mol:
C 0.06 0.58 -1.99
N 0.81 0.84 -0.78
O -0.38 -2.67 -1.67
C 0.31 0.68 0.38
C -1.06 0.24 0.76
N -1.65 -0.72 0.15
C 1.18 1.04 1.55
O 1.18 -0.01 2.44
F 0.64 2.16 2.17
H 0.33 -0.41 -2.35
H 0.36 1.32 -2.73
H -1.02 0.61 -1.85
H 0.06 -3.30 -1.10
H -1.50 0.76 1.60
H -0.82 -2.06 -1.05
H -2.57 -0.89 0.55
H 2.18 1.32 1.21
H 1.85 0.14 3.11

Changing bonds at start, saddle and product (Å; atoms numbered as listed): N2–O3 1.45, 2.02, 3.81; N6–H15 1.01, 1.10, 1.98; O3–H15 2.07, 1.49, 0.97